[1,3] hydrogen shift: 6 computed examples (gas phase, electronic energies; closed-shell steps only; ±0.5 kcal/mol)

reaction energy in kcal/mol
CCOC(S)=C=N → CCOC(=S)C=N: -29.3
C=C=C(N)C(C)(C)O → C=CC(=N)C(C)(C)O: -15.2
C=C(N)OCCC → CCCOC(C)=N: -12.1
ON(/C=C/S)CN[SiH3] → ON(CC=S)CN[SiH3]: 1.1
CCCC(=S)CNC → CC/C=C(\S)CNC: 1.4
NC=C=C=O → NC#CC=O: 14.3